CC(=O)NCC(N)=O with 6 partners: lowest calculated barriers found (electronic energies, gas phase; relative to separate molecules; from a machine-learned potential, ±3 kJ/mol)

| partner | products | barrier (kJ/mol) | reaction energy (kJ/mol) |
|---|---|---|---|
| 2-methoxybutadiene | C=C(CCOC(=C)NCC(N)=O)OC | 224 | 51 |
| methylamine | CNC(N)(O)CNC(C)=O | 161 | 1 |
| vinyl alcohol | CC(O)(CC=O)NCC(N)=O | 112 | -10 |
| hydrazine | CC(=O)NCC(N)(O)NN | 148 | -6 |
| phosphaethene | CPOC(=N)CNC(C)=O | 79 | -82 |
| hydrogen cyanide | CC(=O)NCC(=N)OC=N | 130 | 34 |